Lowest calculated barriers found (gas phase, no zero-point energy; products apart, ions in contact; closed-shell steps only)

CS(=O)(=O)CC(O)CO[N+](=O)[O-]
1. CS(=O)(=O)CC(O)C=O.O=NO; energy change -17.6 ± 0.8 kcal/mol   barrier 47.6 ± 0.9 kcal/mol

* * *

COCC[CH+]/C=C/CO
1. C=[O+]CC(C)/C=C/CO; energy change 0.4 ± 0.4 kcal/mol   barrier 26.4 ± 0.4 kcal/mol
2. C.O=CC[CH+]/C=C/CO; energy change 0.9 ± 0.4 kcal/mol   barrier 86.5 ± 0.5 kcal/mol  (loss of methane)